Calculated barriers (gas phase, no zero-point energy; from a machine-learned potential, ±3 kJ/mol)

# CC(=O)CC1=CC(C=O)C1
1. C=C(/C=C\C=O)CC(C)=O; Ea = 121 kJ/mol  (ring opening)
2. CC(=O)CC1=C[C@@H]2[C@H](O)[C@H]12; Ea = 248 kJ/mol
3. CC(=O)CC1=C/C(=C/O)C1; Ea = 299 kJ/mol  ([1,3] hydrogen shift)
4. C[C@@H]1CC2=C[C@H](C=O)[C@H]2O1; Ea = 363 kJ/mol
5. C=O.CC(=O)/C=C1/C=CC1; Ea = 370 kJ/mol  (loss of formaldehyde)
# OB(O)C1=CC(B(O)O)C1
1. C=C(/C=C\B(O)O)B(O)O; Ea = 123 kJ/mol  (ring opening)
2. OB1O[C@]2(B(O)O)C[C@H]1C2; Ea = 322 kJ/mol
# CSC1C=C(CC(C)=O)C1
1. C=C(/C=C/SC)CC(C)=O; Ea = 125 kJ/mol  (ring opening)
2. C=S.CC(=O)CC1C=CC1; Ea = 195 kJ/mol
3. CS[C@@H]1C[C@H]2[C@@H](C(C)=O)[C@H]21; Ea = 263 kJ/mol
4. CS[C@@H]1C=C2C[C@@](C)(O)[C@H]21; Ea = 302 kJ/mol
5. CS[C@@H]1C=C2C[C@H](C)O[C@H]21; Ea = 359 kJ/mol